Addition: 6 computed examples (electronic energies, gas phase; relative to separate molecules; closed-shell steps only; from a machine-learned potential)

reaction energy in kcal/mol
C=CC=C.O=C(Cl)CC(F)(F)F | C=C=CCC(O)(Cl)CC(F)(F)F | 3.4 ± 0.8
C1=CCC=C1.O=C(O)CC(=O)Cl | O=C(O)C[C@](O)(Cl)[C@@H]1C=C=CC1 | 50.8 ± 2.2
C=P.O=C(Cl)COC(F)(F)F | C=POC(Cl)COC(F)(F)F | -22.8 ± 0.8
O=C(Cl)Cc1ccc(Cl)cc1.S | O=C(Cl)CC1=CC=C(Cl)CC1S | 8.8 ± 0.8
C=NC1C=NC1.CN/C(N)=C\P | C=NC1CN(C(P)/C(N)=N/C)C1 | -23.5 ± 0.8
Cl.N#CCC(=O)Cl | N#CCC(O)(Cl)Cl | -1.4 ± 0.5